Easiest reactions found, calculated (gas phase, no zero-point energy; relative to separate molecules; products apart, ions in contact; closed-shell steps only)

reaction, reaction energy, barrier (kcal/mol)
CC1=P2(F)C1N2C.C[SiH](Br)C#N>>C/C(=C/N(C)[Si](C)(Br)C#N)PF,-34 ± 1,17 ± 1
CC1=P2(F)C1N2C.C[SiH](Br)C#N>>C=C1[C@H](/N=C/[Si@@H](C)Br)N(C)P1F,3 ± 1,42 ± 1
C=C=C(C#CN)CCN>>CC1=C(CCN)C1=C=N,11 ± 1,51 ± 1
C=C=C(C#CN)CCN>>C=C=C1CCNC1[C]N,5 ± 1,57 ± 1
C=C=C(C#CN)CCN>>C=C=C1C=C(N)NCC1,-43 ± 1,74 ± 1
C=C=C(C#CN)CCN>>C=C=C1/C(=C\N)C1CN,6 ± 1,78 ± 2
C/[O+]=C/Cl>>C=[O+]CCl,9 ± 1,55 ± 1
C/[O+]=C/Cl>>C.[O+]#CCl,18 ± 1,66 ± 1
CSN(C)CC=N>>C=CN.C=NSC,14 ± 1,50 ± 1
CSN(C)CC=N>>C=S.CNCC=N,19 ± 1,53 ± 1
CSN(C)CC=N>>CN1CC(N)CS1,-12 ± 1,64 ± 2
CSN(C)CC=N>>CSN(C)/C=C/N,0 ± 1,66 ± 1
C=NNC=C=O.S=C1C2=C(B2)ON1Cl>>C=N/N=C/C(=O)C1(S)C2=C(B2)ON1Cl,-27 ± 1,14 ± 1
CC(C)C[C@]1(C)O[C@H](C)P1C>>C/C=P\C.CC(=O)CC(C)C,8 ± 1,55 ± 1
CCO[C@H](C)[C@@H](O)C(C)C>>CCOC(C)C=C(C)C.O,13 ± 1,74 ± 1
CCO[C@H](C)[C@@H](O)C(C)C>>CCO/C(C)=C\C(C)C.O,13 ± 1,75 ± 1
CCO[C@H](C)[C@@H](O)C(C)C>>CCC.CCOC(C)C=O,18 ± 1,90 ± 1
CCO[C@H](C)[C@@H](O)C(C)C>>CC(C)C=O.CCOCC,16 ± 1,93 ± 1
CCC/C=C(\O)SC>>CCCC=C=O.CS,17 ± 1,47 ± 1
CCC/C=C(\O)SC>>CCCCC(=O)SC,-20 ± 1,54 ± 1
CCC/C=C(\O)SC>>C=CC(=O)SC.CC,4 ± 1,64 ± 1
C#CC1=C([O-])NC(=O)C1SC>>C#CC1(SC)C=C([O-])NC1=O,13 ± 1,55 ± 1
C#CC1=C([O-])NC(=O)C1SC>>C#CC1=C(S)C(=O)NC1=O.[CH3-],57 ± 2,68 ± 2
C=C(F)C(C)=O.CCC(F)CC>>CCC(F)(CC)C/C(F)=C(/C)O,-16 ± 1,59 ± 1
C=C(F)C(C)=O.CCC(F)CC>>C=C(CCC(F)CC)C(C)=O.F,-13 ± 1,89 ± 1
CC[C@H](C)[C@@H](NN)ON>>CCC(C)/C=N/N.NO,9 ± 1,52 ± 1
C[C@H]1C[C@H](Br)OCC1=O>>Br.CC1C=COCC1=O,22 ± 1,39 ± 1
C[C@H]1C[C@H](Br)OCC1=O>>C[C@@H]1C(=O)COC[C@H]1Br,3 ± 1,62 ± 1
C[C@H]1C[C@H](Br)OCC1=O>>CC(CC=O)C(=O)CBr,2 ± 1,69 ± 1
C[C@H]1C[C@H](Br)OCC1=O>>C[C@H]1C[C@H](Br)OC=C1O,10 ± 1,71 ± 1
C[C@H]1C[C@H](Br)OCC1=O>>CC1=C(O)COC(Br)C1,8 ± 1,74 ± 1
C[C@H]1C[C@H](Br)OCC1=O>>C=C(O)C(C)CC(=O)Br,3 ± 1,78 ± 1
C[C@H]1C[C@H](Br)OCC1=O>>C[C@H]1[C@@H]2[C@H](Br)OC[C@@]21O,24 ± 1,93 ± 1